Loss of hydrogen bromide, calculated barrier and reaction energy (gas phase, no zero-point energy; products apart; closed-shell steps only; ±0.6 kcal/mol)

barrier, reaction energy in kcal/mol
C[C@H]1NN[C@@]1(Cl)Br | Br.CC1NN=C1Cl | 20.6 | 10.4
C[C@]12CC[C@@](C)(Br)[C@H](C1)S2 | Br.CC1=CC[C@@]2(C)C[C@@H]1S2 | 47.7 | 19.7
CC[C@]1(F)SC[C@]1(C)Br | Br.C=C1CSC1(F)CC | 49.8 | 25.1
CC(C)[C@H](S)[C@@H](C)Br | Br.C/C=C(\S)C(C)C | 50.5 | 18.4
C=C(Br)/C([SiH3])=C/C | Br.C=C=C([SiH3])C=C | 56.6 | 27.6
CC(C)[C@H](S)[C@@H](C)Br | Br.CC(C)C(C)C=S | 64.6 | 20.1